Loss of methane: 16 computed examples (electronic energies, gas phase; closed-shell steps only)

barrier in kcal/mol
CC(S)/N=C(/N)O>>C.NC(=O)/N=C/S  57.8 ± 0.5
CB(N)[Si](C)(C)P(C)C#N>>C.CP(C#N)[Si](C)(C)B=N  79.9 ± 0.7
CP(C)C=C=CCCCl>>C.C/P=C/C#CCCCl  81.3 ± 0.6
CC=C=C[Si](C)(C)C>>C.CC#CC=[Si](C)C  81.7 ± 0.6
CC1=C[C@H](C)CS[C@H]1S>>C.CC1=C(S)SCC=C1  82.6 ± 0.6
CC=C=CS>>C.C#CC=S  83.9 ± 0.3
C[C@H]1C=C[C@@](C)(O)C1>>C.CC1C=CC(=O)C1  86.0 ± 0.4
CC(N)(P)N(CN)CCl>>C.NCN(CCl)C(N)=P  88.2 ± 0.7
COCC=C=CCBr>>C.O=CC=C=CCBr  90.9 ± 2.1
CC(C)(C)/[O+]=C/C1CC1>>C.C[C+](C)O[C]C1CC1  94.2 ± 0.4
CN/C(C)=N/C(=O)Cl>>C.CN=C=NC(=O)Cl  96.2 ± 0.6
CC=C=CCN>>C.C#C/C=C/N  96.3 ± 0.4
CC1CC(O)=C1Cl>>C.OC1=C(Cl)C=C1  100.7 ± 2.1
C=C(C)OC(C)=C=C(C)CC>>C.C=C(C#COC(=C)C)CC  100.8 ± 0.5
C=NN(C)CC(C)(O)CC>>C.C=NN(C)/C=C(\O)CC  109.8 ± 0.7
C=C(C)OC(C)=C=C(C)CC>>C.C#COC(C)=C=C(C)CC  122.7 ± 0.5